Calculated relative energies of isomers, kcal/mol (gas phase, no zero-point energy; best shapes found)

C=C1CC/C1=C/C(=O)F  0.0
O=C=CC1=C(CF)CC1  20.2 ± 0.6
FC1=CC2=C(CC2)CO1  21.7 ± 0.6
C=C1C(C(=O)F)C12CC2  28.4 ± 0.6
F[C@@]12CC3=C(CC3)[C@@H]1O2  36.9 ± 0.6
FC1=C[C@@]23CC[C@@]2(C3)O1  39.1 ± 0.6
O=C(F)C1CC2=C1CC2  43.3 ± 0.6

CC(=O)NCC(=O)SCS(C)=O  0.0
CC(=O)NCC(=S)OCS(C)=O  13.4 ± 0.9
[CH2-][S+]1COC(S)(CNC(C)=O)O1  35.4 ± 0.9
CC(=O)NCC(=S)O[CH-][S+](C)O  39.9 ± 0.9
[CH2-][S+](O)COC(=S)CNC(C)=O  41.6 ± 0.9

N#CCCC(=O)SCF  0.0
N#CCCC(=S)OCF  7.8 ± 0.6
N=C=CCC(=S)OCF  35.1 ± 0.6
C=C=NSC(=C)OCF  61.5 ± 0.6

CS(=O)(=O)CO  0.0
COCS(=O)O  18.6 ± 0.4
C=S(=O)(O)CO  47.1 ± 0.4
CS(=O)(O)=CO  54.4 ± 0.4